Loss of hydrogen fluoride, calculated (electronic energies, gas phase; products apart; closed-shell steps only; ±0.6 kcal/mol)

(reaction energy, barrier; kcal/mol)
- FC1C=CCC(=S)O1 → F.S=c1cccco1: 1, 52
- NC(CCF)SC(=S)N=C=S → C=CC(N)SC(=S)N=C=S.F: 14, 65
- O=C1CCOC=C1F → F.O=C1C#COCC1: 70, 95
- C=C(F)CC(C)BCC → C#CCC(C)BCC.F: 28, 74
- CC(F)(CCCl)ON → C=C(CCCl)ON.F: 22, 50
- C[C@](F)(CN)[C@H](O)Cl → C=C(CN)C(O)Cl.F: 18, 62
- C[C@H]1C[C@]12C[C@]2(F)SN → C[C@H]1C[C@]12C=C2SN.F: 36, 69
- C/C(=C\CS)C(O)(F)F → C/C(=C\CS)C(=O)F.F: 2, 41
- CC[C@H]1[C@H](Cl)[C@@]1(C)F → CCC1C(C)=C1Cl.F: 35, 77
- C=C=C1[C@H]2[C@](O)(F)OC[C@@]12C → C=C=C1[C@H]2C(=O)OC[C@@]12C.F: 1, 32
- C=CCOC(C)(F)OC → C=CCOC(=C)OC.F: 24, 43
- CC(NCF)N(C)N → C=NC(C)N(C)N.F: 14, 40
- C/C=C1\SCC1(O)F → C/C=C1\SCC1=O.F: 4, 40
- NC(F)CCPCSCF → F.N[C]CCPCSCF: 50, 48
- C=C1CC(=C=O)NC(F)C1 → C=C1CC=NC(=C=O)C1.F: 9, 42